Lowest calculated barriers found (gas phase, no zero-point energy; products apart; closed-shell steps only; from a machine-learned potential)

product, reaction energy, barrier (eV)

**CSNCNOC=O**
CSN1CNOC1O	0.20 ± 0.02	1.81 ± 0.03
CSNC=N.O=CO	-1.46 ± 0.02	1.88 ± 0.02
CSN(C=O)CNO	-0.15 ± 0.02	2.35 ± 0.02
C=S.NCNOC=O	0.73 ± 0.02	2.46 ± 0.02
C=NOC=O.CSN	0.59 ± 0.02	2.47 ± 0.02


**CC(N)(CCl)PN**
CC([NH3+])(CCl)[P-]N	1.42 ± 0.02	2.00 ± 0.02
CC([NH3+])([CH-]Cl)PN	2.63 ± 0.02	3.02 ± 0.02
CC(=N)PN.CCl	0.77 ± 0.02	3.45 ± 0.09